Calculated reactions, lowest barriers found (electronic energies, gas phase; products apart; machine-learned potential)

Start: C=CC(Cl)(C=C)OCC
→ C=C/C(=C\CCl)OCC: activation energy 35 ± 1 kcal/mol, ΔE = -5 ± 1 kcal/mol
→ C=C=C(C=C)OCC.Cl: activation energy 36 ± 1 kcal/mol, ΔE = 26 ± 1 kcal/mol
→ CCOC1=CCCC1Cl: activation energy 46 ± 1 kcal/mol, ΔE = -23 ± 1 kcal/mol
→ C=C/C(Cl)=C/C.CC=O: activation energy 50 ± 1 kcal/mol, ΔE = 0 ± 1 kcal/mol
→ C#C.C/C=C(\Cl)OCC: activation energy 77 ± 1 kcal/mol, ΔE = 37 ± 1 kcal/mol
→ C=C[C@]1(Cl)CC[C@H](C)O1: activation energy 95 ± 1 kcal/mol, ΔE = -25 ± 1 kcal/mol

Start: C#CS/C(C=O)=C/O
→ [O-]/C=C1\[S+]=C=CC1O: activation energy 54 ± 1 kcal/mol, ΔE = 39 ± 2 kcal/mol
→ C=C1SC1(C=O)C=O: activation energy 56 ± 1 kcal/mol, ΔE = -7 ± 1 kcal/mol
→ C=C=S.O=CC#CO: activation energy 72 ± 1 kcal/mol, ΔE = 41 ± 1 kcal/mol